Calculated reactions (gas phase, electronic energies; relative to separate molecules; ±2 kcal/mol)

reactant: C[Si:3]1([N:4]=O)CO1.N[CH:1]1OCS[CH2:2]1
product: C[Si@@:3]1([CH2:2]SCO[C@H:1](N)[N:4]=O)CO1
bonds: broken C1-C2, Si3-N4; formed C1-N4, C2-Si3
barrier: 49.6 kcal/mol
reaction energy: -10.2 kcal/mol

* * *

reactant: OCC1=[C:1]=[C:2](N=[S:3])C1
product: OCC1=[C:1]2[C:2]3(C1)N=[S:3]23
bonds: formed C1-S3, C2-S3
barrier: 6.4 kcal/mol
reaction energy: -13.6 kcal/mol

reactant: OCC1=[C:1]=[C:2](N=S)[CH2:3]1
product: OCC1=[C:1]([C:2]#[N+][S-])[CH2:3]1
bonds: broken C2-C3; formed C1-C3
barrier: 9.4 kcal/mol
reaction energy: -30.1 kcal/mol

reactant: OC[C:1]1=C=C(N=S)[CH2:2]1
product: OC[C:1]#CC(N=S)=[CH2:2]
bonds: broken C1-C2
barrier: 32.5 kcal/mol
reaction energy: -31.0 kcal/mol